Lowest calculated barriers found (gas phase, electronic energies; relative to the pair in contact; products in contact; closed-shell steps only; from a machine-learned potential, ±3 kJ/mol)

reactant: C=CCC(=O)O.O=P([O-])(O)O
product: C=CCOP(=O)(O)O.O=[C-]O
barrier: 306 kJ/mol
reaction energy: 274 kJ/mol

reactant: C=CCC(=O)O.O=P([O-])(O)O
product: C=CCOP(=O)([O-])O.O=CO
barrier: 316 kJ/mol
reaction energy: 66 kJ/mol

reactant: C=[NH2+].O=C(O)Cc1ccc(F)cc1
product: O=C(O)C[C@@]12C=C[C@@](F)(C=C1)[NH2+]C2
barrier: 59 kJ/mol
reaction energy: 10 kJ/mol

reactant: C=[NH2+].O=C(O)Cc1ccc(F)cc1
product: O=C(O)CC1=C[C@H]2C[NH2+][C@@H]1C=C2F
barrier: 67 kJ/mol
reaction energy: -24 kJ/mol

reactant: C=[NH2+].CC#CCC(=O)O
product: C=C=C(C[NH3+])CC(=O)O
barrier: 96 kJ/mol
reaction energy: -79 kJ/mol

reactant: C=[NH2+].CC#CCC(=O)O
product: CC(=C=CC(=O)O)C[NH3+]
barrier: 109 kJ/mol
reaction energy: -66 kJ/mol

reactant: C=[NH2+].CC#CCC(=O)O
product: C=[NH+]/C(C)=C/CC(=O)O
barrier: 183 kJ/mol
reaction energy: -74 kJ/mol

reactant: C=[NH2+].CC#CCC(=O)O
product: C/C(C=[NH2+])=C\CC(=O)O
barrier: 312 kJ/mol
reaction energy: -121 kJ/mol